Computed activation energies (gas phase, no zero-point energy; relative to separate molecules; closed-shell steps only; machine-learned potential)

product, barrier (kcal/mol)

**CC(=N)C(C)(Cl)C(C)=O**
C=C1N[C@@](C)(O)[C@@]1(C)Cl	59.2 ± 0.7
C=C(C(C)=N)C(C)=O.Cl	63.5 ± 0.6
CC1=N[C@@](C)(O)[C@]1(C)Cl	73.2 ± 0.6
CC#N.CC(=O)C(C)Cl	91.5 ± 0.7
C.CC(=O)C(C)(Cl)C#N	103.1 ± 0.7

**C1N=NCS1.NBCN**
NCB(N)N1CSCN1	47.3 ± 0.7
NCB(N)C1N=NCS1.[H][H]	54.1 ± 0.6
C=N/N=C\[S-].NBC[NH3+]	61.1 ± 2.1

**NC(=O)N=C=NC1=CCC1**
C=CC(=C)N=C=NC(N)=O	36.5 ± 0.7
N#CNC1=CCC1.N=C=O	45.6 ± 0.7
N=C(O)N=C=NC1=CCC1	51.3 ± 0.7
N#C/N=C1/CCC1C(N)=O	53.2 ± 0.7
N=C=NC1=CCC1.N=C=O	54.7 ± 0.7
N#C/N=C1\CCC1C(N)=O	71.1 ± 0.7
NC(=O)NC1=NC12C=CC2	81.5 ± 0.7
NC(=O)/N=C\N=C1\C=CC1	84.1 ± 0.7

**C=C(Br)CCOCO**
C=C(Br)CCO.C=O	48.4 ± 0.6
BrC1CCOCOC1	66.4 ± 0.6
Br.C#CCCOCO	70.6 ± 0.6
OCC1(Br)CCOC1	76.1 ± 0.6

**CC1=C[C@@H]2CCC=C[C@H]12**
CC1=C\C=C/CC/C=C\1	39.4 ± 0.4

**O[C@@H](F)[C@]12C[C@@]1(O)N2**
C=C(N[C]O)C(O)F	24.9 ± 0.6